Calculated reaction energies (gas phase, electronic energies; reactants and products apart; closed-shell steps only)

Reactant: C=C1C=CNC1.C=C=C(F)NN
Product: NN/C(F)=C\CCc1cc[nH]c1
Reaction energy: -260 ± 4 kJ/mol

Reactant: C=C1C=CNC1.C=C=C(F)NN
Product: NN/C(F)=C1/CCC2=CC1NC2
Reaction energy: -23 ± 4 kJ/mol

Reactant: C/C=N/C1C=CCS1
Product: CCN1[C@H]2C=CS[C@H]21
Reaction energy: 66 ± 2 kJ/mol

Reactant: C/C=N/C1C=CCS1
Product: C/C=N/C=C/CC=S
Reaction energy: 68 ± 2 kJ/mol

Reactant: C/C=N/C1C=CCS1
Product: CC=N.c1ccsc1
Reaction energy: 0 ± 2 kJ/mol

Reactant: C/C=N/C1C=CCS1
Product: C=CN1[C@H]2CCS[C@H]21
Reaction energy: 77 ± 2 kJ/mol

Reactant: C/C=N/C1C=CCS1
Product: C=C/N=C\C=C/CS
Reaction energy: 86 ± 2 kJ/mol

Reactant: C/C=N/C1C=CCS1
Product: C=CNC1C=CCS1
Reaction energy: 18 ± 2 kJ/mol

Reactant: CN1OC1(O)C(F)=S
Product: C/[N+]([O-])=C(\O)C(F)=S
Reaction energy: -32 ± 2 kJ/mol

Reactant: CN1OC1(O)C(F)=S
Product: C/[N+]([O-])=C(/O)C(F)=S
Reaction energy: -54 ± 2 kJ/mol

Reactant: CN1OC1(O)C(F)=S
Product: CNOC(=O)C(F)=S
Reaction energy: -70 ± 2 kJ/mol

Reactant: CN1OC1(O)C(F)=S
Product: CN(O)C(=O)C(F)=S
Reaction energy: -82 ± 2 kJ/mol

Reactant: CN1OC1(O)C(F)=S
Product: C=NC(O)(O)C(F)=S
Reaction energy: -175 ± 2 kJ/mol

Reactant: CC[C@H]1C[C@@H]1C=C=C(F)S
Product: CC[C@H]1C[C@@H]1/C=C/C(F)=S
Reaction energy: -125 ± 3 kJ/mol

Reactant: CC[C@H]1C[C@@H]1C=C=C(F)S
Product: CC[C@H]1C[C@@H]1/C=C\C(F)=S
Reaction energy: -115 ± 3 kJ/mol

Reactant: CC[C@H]1C[C@@H]1C=C=C(F)S
Product: CC[C@H]1C[C@@H]1C=C=C=S.F
Reaction energy: 10 ± 3 kJ/mol

Reactant: CC[C@H]1C[C@@H]1C=C=C(F)S
Product: CCC1CC=C/C1=C(\F)S
Reaction energy: -180 ± 3 kJ/mol

Reactant: CC[C@H]1C[C@@H]1C=C=C(F)S
Product: C/C=C/C/C=C/C=C(/F)S
Reaction energy: -99 ± 3 kJ/mol

Reactant: CC[C@H]1C[C@@H]1C=C=C(F)S
Product: C/C=C/C/C=C/C=C(\F)S
Reaction energy: -98 ± 3 kJ/mol

Reactant: CC[C@H]1C[C@@H]1C=C=C(F)S
Product: C=C(/C=C\C=C(\F)S)CC
Reaction energy: -106 ± 3 kJ/mol

Reactant: CC[C@H]1C[C@@H]1C=C=C(F)S
Product: CCC1C/C1=C/C#CF.S
Reaction energy: 181 ± 3 kJ/mol

Reactant: CCCC1=C(C)NCS1
Product: C=[NH+]/C(C)=C(\[S-])CCC
Reaction energy: 75 ± 3 kJ/mol

Reactant: CCCC1=C(C)NCS1
Product: CCCC1SC=[NH+][C-]1C
Reaction energy: 133 ± 3 kJ/mol

Reactant: CCCC1=C(C)NCS1
Product: C=C.C=C1SCNC1C
Reaction energy: 118 ± 3 kJ/mol

Reactant: CCCC1=C(C)NCS1
Product: C=NC(C)C(=S)CCC
Reaction energy: 67 ± 3 kJ/mol

Reactant: C1C[C@H]2NCN[C@H]2C1
Product: C=N[C@H]1CCC[C@H]1N
Reaction energy: 40 ± 2 kJ/mol

Reactant: C1C[C@H]2NCN[C@H]2C1
Product: CCCC1C=NCN1
Reaction energy: 33 ± 2 kJ/mol

Reactant: C1C[C@H]2NCN[C@H]2C1
Product: C1=N/CNCCCC/1
Reaction energy: 115 ± 2 kJ/mol

Reactant: C=C1SCN=C1Cl
Product: C=NC1(Cl)SC1=C
Reaction energy: 152 ± 2 kJ/mol

Reactant: C=C1SCN=C1Cl
Product: C=N/C(Cl)=C1/CS1
Reaction energy: 150 ± 2 kJ/mol

Reactant: C=C1SCN=C1Cl
Product: C=[N+]=C(Cl)C(=C)[S-]
Reaction energy: 238 ± 9 kJ/mol

Reactant: C=C1SCN=C1Cl
Product: Cc1scnc1Cl
Reaction energy: -66 ± 2 kJ/mol

Reactant: C=C1SCN=C1Cl
Product: C=C=C(Cl)/N=C\S
Reaction energy: 165 ± 2 kJ/mol

Reactant: C=C1SCN=C1Cl
Product: Cl[C@]12C[C@H]1SC=N2
Reaction energy: 44 ± 2 kJ/mol

Reactant: CC#C[C@H](C)[C@@H](C)N
Product: CC=C=CC.CC=N
Reaction energy: 90 ± 2 kJ/mol

Reactant: CC#C[C@H](C)[C@@H](C)N
Product: C=CN.CC=C=CC
Reaction energy: 103 ± 2 kJ/mol

Reactant: CC#C[C@H](C)[C@@H](C)N
Product: CC#C/C(C)=C/C.N
Reaction energy: 55 ± 2 kJ/mol

Reactant: CC#C[C@H](C)[C@@H](C)N
Product: C/C=C1/N[C@H](C)[C@H]1C
Reaction energy: -24 ± 2 kJ/mol

Reactant: CC#C[C@H](C)[C@@H](C)N
Product: CC1=C[C@@]1(C)[C@@H](C)N
Reaction energy: 82 ± 2 kJ/mol

Reactant: CC#C[C@H](C)[C@@H](C)N
Product: C.CC#CC(C)C=N
Reaction energy: 71 ± 2 kJ/mol

Reactant: CC#C[C@H](C)[C@@H](C)N
Product: CC#CCC.CC=N
Reaction energy: 82 ± 2 kJ/mol